Calculated relative energies of isomers, kcal/mol (gas phase, electronic energies; best shapes found; from a machine-learned potential, ±0.7 kcal/mol)

| isomer | energy |
|---|---|
| CC#COC1(C)OS1=O | 0.0 |
| CC(=C=O)/[S+]=C(/C)O[O-] | 32.3 |
| CC#COC1(C)OOS1 | 64.5 |

| isomer | energy |
|---|---|
| C/C=N/C(C)(CC)CO | 0.0 |
| C=CNC(C)(CC)CO | 6.3 |
| C=C[NH2+]C(C)([CH-]O)CC | 80.8 |

| isomer | energy |
|---|---|
| C/N=C(/OC)C(=O)CCF | 0.0 |
| C=N/C(OC)=C(\O)CCF | 12.8 |
| C=N[C@]1(OC)O[C@H]1CCF | 25.6 |

| isomer | energy |
|---|---|
| CS(=O)(=O)/N=C/CC1CCC1 | 0.0 |
| CS(=O)(=O)N1CC1C1CCC1 | 12.8 |
| CS1(=O)=NC(C2CCC2)CO1 | 22.3 |
| CS(=O)(O)=NCC=C1CCC1 | 30.0 |
| C=S(=O)([O-])[NH+]1CC1C1CCC1 | 48.6 |
| C=S(=O)(O)N1CC1C1CCC1 | 60.7 |

| isomer | energy |
|---|---|
| C=C1OC(=O)N2CC12 | 0.0 |
| O=C=NCC=C=CO | 13.0 |
| C#CC1CN=C(O)O1 | 14.5 |
| C#CC(=C)N=C(O)O | 15.9 |
| C#CC1CN1C(=O)O | 21.6 |
| O=C(O)N1C=C=CC1 | 30.6 |
| OC1=NCC=C=CO1 | 33.1 |

| isomer | energy |
|---|---|
| NC(/N=C(\F)S)O[SiH2]C=O | 0.0 |
| NC1O[SiH2]CON1C(F)=S | 26.4 |
| N=CN(OC[SiH2]O)C(F)=S | 26.8 |